Isomers by computed energy, kcal/mol (gas phase, no zero-point energy; best shapes found)

O=C1N[C@H](F)C(F)=C1[C@@H](O)F  0
O=C1C([C@@H](O)F)=C(F)N[C@@H]1F  10 ± 1
N=C(F)/C(F)=C(\C=O)C(O)F  27 ± 1
O=C=C([C@@H](O)F)[C@@]1(F)N[C@@H]1F  48 ± 1

CC1=C(C)C(P)CC1=O  0
CC1=C(P)CC(=O)C1C  5 ± 1
CC1=C(O)CC(P)=C1C  12 ± 1
CC1=C(C)C(P)C=C1O  13 ± 1
CC1=C(C)C(O)C=C1P  20 ± 1

C/C=C(\Cl)C(=O)CCN  0
CC/C(Cl)=C(O)\C=C\N  2 ± 1
C/C=C(Cl)/C(O)=C\CN  13 ± 1
CC/C(Cl)=C(/O)C1CN1  21 ± 1

C=C(OC)C1CC1  0
C/C=C1\CC1OC  17 ± 1
COC1CC12CC2  21 ± 1
CCC1=C(OC)C1  28 ± 1
COCCC1=CC1  31 ± 1

C[C@@]1(O)ON=C[C@H]1Cl  0
C[C@@]1(O)ON=C[C@@H]1Cl  1 ± 1
O=C1CN(O)CC1Cl  9 ± 1
O[C@@H]1CON=C[C@@H]1Cl  13 ± 1
O=C1CONCC1Cl  13 ± 1
C=C(O)C(Cl)/C=N/O  18 ± 1
C=NOC/C(O)=C/Cl  26 ± 1
C=NOC/C(O)=C\Cl  28 ± 1
C=C(O)C(Cl)CN=O  33 ± 1
C=C1ON(O)CC1Cl  44 ± 1

CNC1CC(=O)CSN1  0
CN/C=C/C(=O)CSN  2 ± 1
CNCC1NSCC1=O  6 ± 1
C/N=C/CC(=O)CSN  7 ± 1
CNC=C=C(O)CSN  36 ± 1
CNC/C=C(\[O-])C[S+]=N  62 ± 2

CC(=O)C(C)([SiH3])Cl  0
C=C([SiH3])C(C)(O)Cl  10 ± 1
C=C(Cl)C(C)(O)[SiH3]  18 ± 1
C[C@]1(Cl)O[C@@]1(C)[SiH3]  24 ± 1
CC(=[SiH2])C(C)(O)Cl  27 ± 1

C=c1oc(=O)nc(OC)c1=C  0
C=C=C1COC(=O)N=C1OC  17 ± 1
C#CC(=C)/C(=N\C(=O)O)OC  24 ± 1
C=C=C(C=O)C(N=C=O)OC  28 ± 1
C=C=C(C=O)/C(=N\C=O)OC  32 ± 1

CC1=NSSCP1  0
CC1(N=S)PCS1  37 ± 2
CC(=[N+]=S)PC[S-]  49 ± 2

C[SiH2]/C(C)=C(/Cl)C(C)=O  0
C[SiH2]C(C)/C(Cl)=C\C=O  8 ± 1
C[SiH2]/C(C)=C(/Cl)C1CO1  30 ± 1